Calculated reaction path (gas phase, no zero-point energy; from a machine-learned potential, ±1.9 kJ/mol)

C[Si](C)(Cl)CN → C[Si](C)=CN.Cl (loss of hydrogen chloride)

16
reactant, positions in Å
C -0.589 -1.227 -0.196
Si 0.109 0.418 0.349
C 1.570 0.898 -0.682
C -1.209 1.724 0.378
Cl 0.763 0.142 2.297
N 0.443 -2.268 -0.132
H -1.497 -1.453 0.378
H -0.899 -1.111 -1.238
H 2.343 0.134 -0.614
H 1.990 1.851 -0.360
H 1.275 0.989 -1.728
H -2.078 1.393 0.945
H -1.532 1.961 -0.637
H -0.834 2.640 0.835
H 0.071 -3.160 -0.431
H 0.758 -2.388 0.822

16
transition state, 331 kJ/mol above the reactant
C -0.598 -1.226 -0.252
Si -0.048 0.415 -0.444
C 1.739 0.858 -0.440
C -1.274 1.770 -0.228
Cl 0.082 -0.349 2.599
N 0.144 -2.432 -0.372
H -0.375 -0.711 1.106
H -1.674 -1.370 -0.284
H 2.367 -0.022 -0.564
H 1.979 1.322 0.518
H 1.968 1.564 -1.239
H -2.287 1.374 -0.219
H -1.192 2.511 -1.022
H -1.083 2.260 0.727
H -0.193 -3.125 0.283
H 1.127 -2.295 -0.184

16
product, 302 kJ/mol relative to the reactant
C -0.606 -1.119 -0.342
Si -0.093 0.532 -0.131
C 1.703 0.983 -0.342
C -1.330 1.885 -0.457
Cl 0.217 -1.687 2.993
N 0.151 -2.283 -0.455
H -0.148 -0.979 1.957
H -1.675 -1.307 -0.293
H 2.346 0.138 -0.096
H 1.973 1.805 0.321
H 1.922 1.290 -1.365
H -2.343 1.500 -0.344
H -1.224 2.280 -1.467
H -1.202 2.710 0.244
H -0.155 -3.047 0.129
H 1.147 -2.155 -0.368

Changing bonds at start, saddle and product (Å; atoms numbered as listed): C1-H7 1.10, 1.47, 2.35; Si2-Cl5 2.07, 3.14, 3.85; Cl5-H7 3.37, 1.60, 1.31